Isomers, calculated energies in kJ/mol (gas phase, no zero-point energy; best shapes found; machine-learned potential, ±3 kJ/mol)

| isomer | energy |
|---|---|
| N/N=C(\Br)CCO | 0 |
| NN/C(Br)=C\CO | 78 |
| NN/C(Br)=C/CO | 80 |

| isomer | energy |
|---|---|
| CC1=C(C=C=S)CCC1(N)N | 0 |
| CC1=C(C#CS)CCC1(N)N | 56 |
| C=C1C(=C=CS)CCC1(N)N | 75 |
| NC1(N)CC[C@@]2(C#CS)C[C@@H]12 | 105 |
| C[C@@]12N[C@]1(N)CC[C@H]2C#CS | 122 |

| isomer | energy |
|---|---|
| BC1=CC[C@@H](C)[C@@H]1Cl | 0 |
| BC#C[C@@H](C)[C@@H](C)Cl | 93 |
| BC#CC(Cl)C(C)C | 107 |

| isomer | energy |
|---|---|
| N#CC(N)C(=O)NCCF | 0 |
| N#C/C(N)=C(\O)NCCF | 50 |
| N#CC(N)/C(O)=N\CCF | 67 |
| N#C[C@@H]1N[C@]1(O)NCCF | 147 |